Computed reactions, easiest found (gas phase, no zero-point energy; products apart; ±0.7 kcal/mol)

product, barrier, reaction energy (kcal/mol)

# CCN(S)[C@]1(N)C[C@H](C)O1
C=CC.CCN(S)C(N)=O	50.6	-13.9
CC/N=C(\N)CC(C)OS	59.8	-6.8